Substituent effects on [R]C1=CC(CC(C)=O)C1 (ring opening), calculated (gas phase, electronic energies; lowest routes found; from a machine-learned potential)

R = 2-oxopropyl: CC(=O)CC1=CC(CC(C)=O)C1 → C=C(/C=C/CC(C)=O)CC(C)=O

| R | barrier (kJ/mol) | reaction energy (kJ/mol) |
|---|---|---|
| 2-oxopropyl | 154 ± 2 | -35 ± 2 |
| H | 142 ± 1 | -47 ± 1 |
| chloro | 150 ± 3 | -34 ± 3 |
| propynyl | 149 ± 2 | -35 ± 2 |
| ethynyl | 148 ± 2 | -34 ± 2 |
| fluoro | 147 ± 3 | -40 ± 3 |
| acetyl | 148 ± 2 | -19 ± 2 |
| cyanomethyl | 154 ± 3 | -39 ± 3 |